Lowest calculated barriers found (electronic energies, gas phase; relative to separate molecules; products apart, ions in contact; closed-shell steps only; machine-learned potential)

**O=C1C(=S)CC1F**
  C=CF.O=C=C=S   barrier 213 ± 9 kJ/mol; ΔE = 180 ± 9 kJ/mol  (retro-[2+2] cycloaddition)
  O=C=C(S)/C=C/F   barrier 250 ± 9 kJ/mol; ΔE = -6 ± 2 kJ/mol
  F.O=C1C=CC1=S   barrier 253 ± 2 kJ/mol; ΔE = 23 ± 2 kJ/mol  (loss of hydrogen fluoride)
  O=C1[C@H]2C[C@]1(F)S2   barrier 271 ± 3 kJ/mol; ΔE = 47 ± 2 kJ/mol
  O=C1C(S)=CC1F   barrier 277 ± 2 kJ/mol; ΔE = -22 ± 2 kJ/mol  ([1,3] hydrogen shift)
**BrC1NO1.FC1=C2[C@H]1[C@@H]2F**
  N=C1C(F)=CC1F.O=CBr   barrier -6 ± 3 kJ/mol; ΔE = -481 ± 3 kJ/mol
  FC1=C([NH+]2OC2Br)C(F)[CH-]1   barrier 7 ± 3 kJ/mol; ΔE = -51 ± 3 kJ/mol
**C=CC1(ON)CS1**
  C=CC(C=S)ON   barrier 188 ± 2 kJ/mol; ΔE = 21 ± 2 kJ/mol
  C=C=C(CS)ON   barrier 195 ± 2 kJ/mol; ΔE = 78 ± 2 kJ/mol
  C=CC(=S)C[NH2+][O-]   barrier 206 ± 2 kJ/mol; ΔE = 58 ± 2 kJ/mol
  C/C=C1/CS1.N=O   barrier 216 ± 2 kJ/mol; ΔE = 131 ± 9 kJ/mol
  C/C=C(\C=S)ON   barrier 234 ± 9 kJ/mol; ΔE = -8 ± 2 kJ/mol
**C[C@]12CC=C[C@H]1SO2**
  CC1(OS)C=CC=C1   barrier 162 ± 9 kJ/mol; ΔE = 28 ± 2 kJ/mol
  CC12CC=CC1S2=O   barrier 189 ± 9 kJ/mol; ΔE = -16 ± 2 kJ/mol  ([1,2] shift of a group)
  CC(=O)C/C=C\C=S   barrier 209 ± 9 kJ/mol; ΔE = -54 ± 2 kJ/mol
**CNC1CCN1**
  C/N=C/CCN   barrier 205 ± 2 kJ/mol; ΔE = -47 ± 2 kJ/mol
  C=CNC.C=N   barrier 236 ± 9 kJ/mol; ΔE = 59 ± 2 kJ/mol  (retro-[2+2] cycloaddition)
  C=C.CNC=N   barrier 237 ± 9 kJ/mol; ΔE = 15 ± 2 kJ/mol  (retro-[2+2] cycloaddition)
  CCN/C=N/C   barrier 258 ± 2 kJ/mol; ΔE = -73 ± 2 kJ/mol
  C1=CNC1.CN   barrier 320 ± 2 kJ/mol; ΔE = 122 ± 2 kJ/mol  (loss of methylamine)
**C[C@H](N)[C@](O)(Cl)[C@@H](N)CN**
  C[C@H](N)C(=O)[C@@H](N)CN.Cl   barrier 147 ± 3 kJ/mol; ΔE = 55 ± 3 kJ/mol  (loss of hydrogen chloride)
  CC(N)/C(O)=C(\N)C[NH3+].[Cl-]   barrier 292 ± 3 kJ/mol; ΔE = 105 ± 3 kJ/mol  (loss of chloride)
  C/C(N)=C(/Cl)C(N)CN.O   barrier 377 ± 3 kJ/mol; ΔE = 58 ± 3 kJ/mol  (loss of water)
  C=N.C[C@H](N)[C@](O)(Cl)CN   barrier 456 ± 3 kJ/mol; ΔE = 100 ± 3 kJ/mol
  CN.C[C@H](N)[C@](O)(Cl)C=N   barrier 474 ± 3 kJ/mol; ΔE = 109 ± 3 kJ/mol  (loss of methylamine)
**CC1=C(NN)C1.CO/C=C\CN**
  C=C1C[C@]1(NN)[C@H](CN)COC   barrier 164 ± 4 kJ/mol; ΔE = -122 ± 4 kJ/mol  (addition)
**CC1C=NCSS1**
  CC1C=NCS1=S   barrier 220 ± 9 kJ/mol; ΔE = 40 ± 2 kJ/mol  ([1,2] shift of a group)
  C=N/C=C(/C)SS   barrier 265 ± 2 kJ/mol; ΔE = 70 ± 2 kJ/mol
  CC(S)/C=N\C=S   barrier 284 ± 9 kJ/mol; ΔE = 56 ± 2 kJ/mol
  CSC1C=NCS1   barrier 365 ± 2 kJ/mol; ΔE = 13 ± 2 kJ/mol
**C=C(C=C=N)CS**
  N=C1C=C(CS)C1   barrier 161 ± 2 kJ/mol; ΔE = 1 ± 2 kJ/mol  (ring closure (ring of 4))
  C/C(=C\C#N)CS   barrier 174 ± 2 kJ/mol; ΔE = -110 ± 2 kJ/mol  ([1,5] hydrogen shift)
  SCC1=C[C]NC1   barrier 190 ± 2 kJ/mol; ΔE = 54 ± 2 kJ/mol  (ring closure (ring of 5))
  C=C1CSC(=N)C1   barrier 193 ± 2 kJ/mol; ΔE = -112 ± 2 kJ/mol
  CC1(C=C=N)CS1   barrier 196 ± 2 kJ/mol; ΔE = -5 ± 2 kJ/mol
  CC1=CC(=N)SC1   barrier 243 ± 2 kJ/mol; ΔE = -148 ± 2 kJ/mol
  C=C(CS)C1C=N1   barrier 271 ± 2 kJ/mol; ΔE = 86 ± 2 kJ/mol
**C=C1CC1SC**
  C=S.CC1=CC1   barrier 227 ± 2 kJ/mol; ΔE = 161 ± 2 kJ/mol
  CSCC1=CC1   barrier 272 ± 2 kJ/mol; ΔE = 57 ± 2 kJ/mol  ([1,3] shift of a group)
  C#CCCSC   barrier 294 ± 9 kJ/mol; ΔE = -18 ± 2 kJ/mol
  C=CC(=C)SC   barrier 301 ± 2 kJ/mol; ΔE = -89 ± 2 kJ/mol
  C#CC(C)SC   barrier 342 ± 9 kJ/mol; ΔE = -20 ± 2 kJ/mol
  C=C/C=C/SC   barrier 345 ± 2 kJ/mol; ΔE = -95 ± 2 kJ/mol
  C1C[C@H]2C[C@@H]2S1   barrier 430 ± 2 kJ/mol; ΔE = 74 ± 2 kJ/mol
**C=C(O)NC/C(F)=C(\C)O**
  C/C(O)=C(/F)CN.C=C=O   barrier 159 ± 3 kJ/mol; ΔE = 69 ± 3 kJ/mol  (loss of ketene)
  C=C=NC/C(F)=C(\C)O.O   barrier 266 ± 3 kJ/mol; ΔE = 96 ± 3 kJ/mol  (loss of water)
  C=C1NC[C@](F)([C@@H](C)O)O1   barrier 280 ± 3 kJ/mol; ΔE = -65 ± 3 kJ/mol
**O[C@H](N[C@H]([SiH3])Cl)P[SiH3]**
  OC(/[NH+]=C/[SiH3])P[SiH3].[Cl-]   barrier 89 ± 2 kJ/mol; ΔE = 53 ± 2 kJ/mol  (dissociation)
  O.[SiH3]/P=C/NC([SiH3])Cl   barrier 202 ± 2 kJ/mol; ΔE = 31 ± 2 kJ/mol  (loss of water)
  O.[SiH3]P/C=N/C([SiH3])Cl   barrier 255 ± 2 kJ/mol; ΔE = 35 ± 2 kJ/mol  (loss of water)